Computed reactions, easiest found (electronic energies, gas phase; products apart; from a machine-learned potential)

Start: C/C(=N\N)[C@@H](C)[C@H](C)CS
- C[C@@H]1CS[C@](C)(NN)[C@H]1C: energy change -0.35 ± 0.03 eV, activation energy 1.70 ± 0.03 eV
- C/C(=[NH+]\[NH-])[C@@H](C)[C@H](C)CS: energy change 0.90 ± 0.03 eV, activation energy 2.91 ± 0.03 eV  ([1,2] hydrogen shift)
- C.C[C@H](C#[N+][NH-])[C@H](C)CS: energy change 1.87 ± 0.03 eV, activation energy 3.55 ± 0.03 eV  (loss of methane)
- C/C=C/S.CC/C(C)=N/N: energy change 0.98 ± 0.03 eV, activation energy 4.66 ± 0.03 eV


Start: CC#C/C=C\CCl
- C=CC=C=C(C)Cl: energy change 0.09 ± 0.02 eV, activation energy 1.97 ± 0.02 eV  ([1,5] shift of a group)
- CC=C=C/C=C/Cl: energy change 0.08 ± 0.02 eV, activation energy 2.18 ± 0.02 eV  ([1,5] hydrogen shift)


Start: OC/C=C/CCl
- C=CC(Cl)CO: energy change -0.06 ± 0.02 eV, activation energy 2.10 ± 0.02 eV  ([1,3] shift of a group)
- C=C/C=C\O.Cl: energy change 0.46 ± 0.02 eV, activation energy 2.43 ± 0.02 eV  (loss of hydrogen chloride)
- C=C/C=C/O.Cl: energy change 0.44 ± 0.02 eV, activation energy 2.49 ± 0.02 eV  (loss of hydrogen chloride)
- OC[C@@H]1C[C@H]1Cl: energy change 0.32 ± 0.02 eV, activation energy 2.75 ± 0.09 eV
- C=C=CCO.Cl: energy change 1.25 ± 0.02 eV, activation energy 2.91 ± 0.09 eV  (loss of hydrogen chloride)
- ClCCC1CO1: energy change 0.40 ± 0.02 eV, activation energy 3.08 ± 0.02 eV
- C=C=CCCl.O: energy change 0.99 ± 0.02 eV, activation energy 3.43 ± 0.02 eV  (loss of water)
- C=C/C=C\Cl.O: energy change 0.35 ± 0.02 eV, activation energy 3.63 ± 0.02 eV  (loss of water)
- C=C/C=C/Cl.O: energy change 0.36 ± 0.02 eV, activation energy 3.65 ± 0.02 eV  (loss of water)
- C=CCCl.C=O: energy change 0.87 ± 0.02 eV, activation energy 4.00 ± 0.02 eV  (loss of formaldehyde)
- O=C/C=C/CCl.[H][H]: energy change 0.96 ± 0.02 eV, activation energy 4.05 ± 0.02 eV  (loss of hydrogen)